Loss of hydrogen bromide, calculated (electronic energies, gas phase; closed-shell steps only; ±0.6 kcal/mol)

barrier in kcal/mol
CCN[C@H](C)[C@H](O)Br | Br.CCNC(C)C=O | 33.3
N[C@H]1CNC(=O)C[C@@H]1Br | Br.NC1C=CC(=O)NC1 | 52.7
CN/C=C(\Br)C(C)C | Br.CNC=C=C(C)C | 60.5
CC(Br)(CN)CNO | Br.C=C(CN)CNO | 47.9
OC(F)Br | Br.O=CF | 32.3
C#CCC(Br)/N=C\C | Br.C#C/C=C\N=C/C | 31.2